Computed reactions and their energies (electronic energies, gas phase; reactants and products apart; closed-shell steps only; ±0.6 kcal/mol)

# C=C(C)C#CC=N
* CC(C)=C=C=C=N, ΔE = 11 kcal/mol  ([1,5] hydrogen shift)
* CC1=CC1=C=CN, ΔE = 39 kcal/mol
* C#CC(=C)C.C#N, ΔE = 11 kcal/mol  (loss of hydrogen cyanide)
* CC1=C=C=CNC1, ΔE = 43 kcal/mol  (ring closure (ring of 6))

* * *

# CCCC(N)CS
* CCC/C=C/S.N, ΔE = 15 kcal/mol  (loss of ammonia)
* CCC/C=C\S.N, ΔE = 15 kcal/mol  (loss of ammonia)
* C=C(N)CCC.S, ΔE = 15 kcal/mol  (loss of hydrogen sulfide)
* C=S.CCCCN, ΔE = 30 kcal/mol
* CC/C=C/CS.N, ΔE = 15 kcal/mol  (loss of ammonia)
* CCCC=N.CS, ΔE = 19 kcal/mol  (loss of methanethiol)

* * *

# CC(=O)C(O)NCO
* CC(=O)C=O.NCO, ΔE = 18 kcal/mol
* C=O.CC(=O)C(N)O, ΔE = 17 kcal/mol  (loss of formaldehyde)
* C=NC(O)C(C)=O.O, ΔE = 12 kcal/mol  (loss of water)
* CC(=O)/C=N/CO.O, ΔE = 14 kcal/mol  (loss of water)
* C=C(O)C(O)NCO, ΔE = 14 kcal/mol  ([1,3] hydrogen shift)

* * *

# CC1S/C1=C(\N)N=C=NN
* C/C=C([S-])/C(N)=N\C#[N+]N, ΔE = -5 kcal/mol  (ring opening)

* * *

# C=C=C1COCC(=C)O1
* O=C1CCC#CCOC1, ΔE = -9 kcal/mol  ([3,3] sigmatropic shift)
* C#CCOCC(O)=C=C, ΔE = 26 kcal/mol

* * *

# CC/C(S)=C/C(C)O
* C/C=C/C(=S)CC.O, ΔE = 7 kcal/mol  (loss of water)
* CCC(=S)CC(C)O, ΔE = -3 kcal/mol
* C.CCC(=S)/C=C/O, ΔE = 12 kcal/mol  (loss of methane)
* C.CCC(=S)/C=C\O, ΔE = 4 kcal/mol  (loss of methane)
* C=C/C=C(\S)CC.O, ΔE = 11 kcal/mol  (loss of water)
* C/C=C\C(O)(S)CC, ΔE = 3 kcal/mol  ([1,3] shift of a group)

* * *

# C=C=C(N)/C(C)=C(/C)NC
* C=C/C(N)=C(C)\C(C)=N\C, ΔE = -20 kcal/mol  ([1,5] hydrogen shift)

* * *

# CCC1=C(Br)ON1.CNCCC=O
* CC[C@]1(O/C=C/CNC)NO[C@@H]1Br, ΔE = -15 kcal/mol  (addition)